Calculated relative energies of isomers, eV (electronic energies, gas phase; best shapes found; from a machine-learned potential, ±0.02 eV)

CC1=C/C(=C/C=N)C1 < CC1=C/C(=C\C=N)C1 < C=C1C=C(/C=C/N)C1 < C=C(C)CC#CC=N < CC1=CC(=C=CN)C1 < C[C@@H]1CC2=C(C=N)[C@H]21
0.00, 0.02, 0.06, 0.50, 0.86, 2.75

C=C(C)C(/C=N/C)=C\C < C=CC(/C=N/C)=C(C)C < C/N=C/C1=CCC1(C)C < C=N[C@@H]1C(=C(C)C)[C@@H]1C
0.00, 0.12, 0.28, 0.90